Calculated reactions (gas phase, no zero-point energy; reactants and products apart; closed-shell steps only; machine-learned potential)

O/C(=C/C(Cc1cccs1)=[O:1])[CH2:2]O>>OC(/C=C(/Cc1cccs1)[OH:1])=[CH:2]\O
broken C2–H3; formed O1–H3
activation energy 1.41 ± 0.04 eV   ΔE = 0.29 ± 0.04 eV

O=C(/C=[C:2](/O)CO)[CH2:1]c1cccs1>>[O-]C(=C/[CH:2](O)CO)/[CH:1]=C1\C=CC=[S+]1
broken C1–H3; formed C2–H3
activation energy 2.99 ± 0.04 eV   ΔE = 2.32 ± 0.10 eV


N=CP1C(=[O:2])[NH:1]1.N=NCCO>>N=CP1C([OH:2])=[N:1]1.N=NCCO
broken N1–H3; formed O2–H3
activation energy 0.69 ± 0.03 eV   ΔE = 0.29 ± 0.03 eV

O=C1[P:5]([CH:4]=[NH:3])[NH:6]1.OCC[N:2]=[NH:1]>>O=C([P:5]([NH:1][NH:2]CCO)[C:4]#[N:3])[NH2:6]
broken N3–H7, C4–H8, P5–N6; formed N1–P5, N2–H7, N6–H8
activation energy 0.83 ± 0.04 eV   ΔE = -2.70 ± 0.03 eV

O=C1NP1[CH:3]=[NH:2].OCCN=[NH:1]>>[O-]C1=P([CH:3](/[N:1]=N\CCO)[NH2:2])=[NH+]1
broken N1–H4; formed N1–C3, H4–N2
activation energy 1.33 ± 0.03 eV   ΔE = -0.86 ± 0.03 eV


CSC1=[C:1]([N:2](C)[CH2:3][NH2:4])[CH2:5]1>>CSC(=[C:1]=[N:2]C)[CH3:5].[CH2:3]=[NH:4]
broken C1–C5, N2–C3, N4–H6; formed C5–H6
activation energy 2.46 ± 0.03 eV   ΔE = -0.14 ± 0.03 eV

CSC1=C([N:1](C)[CH2:2][NH2:3])C1>>CSC1=C([NH:1]C)C1.[CH2:2]=[NH:3]
broken N1–C2, N3–H4; formed N1–H4
activation energy 2.69 ± 0.03 eV   ΔE = 0.94 ± 0.03 eV


CC(=O)N/C(=C/C(CS)=[O:1])[OH:2]>>CC(=O)NC(/C=C(/CS)[OH:1])=[O:2]
broken O2–H3; formed O1–H3
activation energy 0.34 ± 0.03 eV   ΔE = 0.04 ± 0.03 eV

CC([NH:3]/[C:1](=C/C(=O)CS)[OH:2])=[O:4]>>CC(=[NH:3])[OH:4].O=C(C=[C:1]=[O:2])CS
broken C1–N3, O2–H5; formed O4–H5
activation energy 1.48 ± 0.03 eV   ΔE = 1.60 ± 0.03 eV

O=C(CS)/[CH:1]=C(\O)[NH:2][C:3](=O)[CH3:4]>>O=C(CS)[CH2:1]C(O)=[NH:2].O=[C:3]=[CH2:4]
broken N2–C3, C4–H5; formed C1–H5
activation energy 3.62 ± 0.04 eV   ΔE = 1.95 ± 0.03 eV


C=C/C(=C/C(COC)=[O:1])[OH:2]>>C=CC(/C=C(/COC)[OH:1])=[O:2]
broken O2–H3; formed O1–H3
activation energy 0.17 ± 0.02 eV   ΔE = 0.06 ± 0.02 eV

C=C/C(=C/[C:2](=O)[CH2:1]OC)[OH:3]>>C=CC(C=[C:2]=O)=[O:3].CO[CH3:1]
broken C1–C2, O3–H4; formed C1–H4
activation energy 2.87 ± 0.02 eV   ΔE = 1.23 ± 0.02 eV

COCC(=O)/[CH:1]=C(\[OH:2])[CH:3]=[CH2:4]>>COCC(=O)[C@H:1]1C(=[O:2])[C@H:3]1[CH3:4]
broken O2–H5; formed C1–C3, C4–H5
activation energy 3.11 ± 0.02 eV   ΔE = 1.20 ± 0.02 eV

COCC(=O)/C=C(\[OH:1])[CH:2]=[CH2:3]>>COCC(=O)/C=C1\[O:1][CH:2]1[CH3:3]
broken O1–H4; formed O1–C2, C3–H4
activation energy 3.58 ± 0.02 eV   ΔE = 1.39 ± 0.02 eV


COC(=[S:1])[N:2]1C[CH2:3][CH:4]1Br>>CO/C([SH:1])=[N:2]/C/[CH:3]=[CH:4]/Br
broken N2–C4, C3–H5; formed S1–H5
activation energy 2.60 ± 0.03 eV   ΔE = 0.46 ± 0.03 eV

COC(=[S:1])[N:2]1C(Br)[CH2:4][CH2:3]1>>CO/C([SH:1])=[N:2]/C(Br)[CH:4]=[CH2:3]
broken N2–C3, C4–H5; formed S1–H5
activation energy 2.79 ± 0.09 eV   ΔE = 0.32 ± 0.03 eV

COC(=S)[N:1]1[CH2:2][CH2:3][CH:4]1Br>>Br[CH:4]=[CH2:3].COC(=S)[N:1]=[CH2:2]
broken N1–C4, C2–C3
activation energy 2.87 ± 0.09 eV   ΔE = 1.32 ± 0.03 eV

COC(=[S:1])[N:2]1C(Br)C[CH2:3]1>>COC1=[N:2]C(Br)C[CH2:3][S:1]1
broken N2–C3; formed S1–C3
activation energy 3.02 ± 0.03 eV   ΔE = -0.65 ± 0.03 eV

S=[C:3](N1CCC1Br)[O:2][CH3:1]>>S=[CH:3]N1CCC1Br.[CH2:1]=[O:2]
broken C1–H4, O2–C3; formed C3–H4
activation energy 4.10 ± 0.03 eV   ΔE = 1.08 ± 0.03 eV


C/C(=N/[C:2](C)(O)[O:1]C)[OH:3]>>CC(/N=[C:2](\C)O)=[O:3].C[OH:1]
broken O1–C2, O3–H4; formed O1–H4
activation energy 0.78 ± 0.03 eV   ΔE = 0.33 ± 0.03 eV

C/C(=N/[C:2](C)(O)[O:1]C)[OH:3]>>CC(/N=[C:2](/C)O)=[O:3].C[OH:1]
broken O1–C2, O3–H4; formed O1–H4
activation energy 0.93 ± 0.03 eV   ΔE = 0.10 ± 0.03 eV

C[C:3](O)(/N=[C:4](/C)O)[O:2][CH3:1]>>C/[C:3](O)=N/[CH:4](C)O.[CH2:1]=[O:2]
broken C1–H5, O2–C3; formed C4–H5
activation energy 2.26 ± 0.03 eV   ΔE = 0.89 ± 0.03 eV

CO[C:1](O)(/N=C(/C)[OH:3])[CH3:2]>>CO/[C:1](O)=N/C(C)=[O:3].[CH4:2]
broken C1–C2, O3–H4; formed C2–H4
activation energy 2.46 ± 0.03 eV   ΔE = -0.24 ± 0.03 eV


ClC1C[N:4]=C1[NH2:3].N/[CH:1]=[CH:2]\Cl>>N[C@@H:1]([CH2:2]Cl)[N:4]1C[C@H](Cl)C1=[NH:3]
broken N3–H5; formed C1–N4, C2–H5
activation energy 1.18 ± 0.03 eV   ΔE = -0.87 ± 0.03 eV

N/[CH:1]=[CH:2]\Cl.NC1=[N:3]C[CH:4]1Cl>>NC1=[C:4](Cl)C[N:3]1[CH:2](Cl)[CH2:1]N
broken C4–H5; formed C1–H5, C2–N3
activation energy 2.09 ± 0.03 eV   ΔE = -0.10 ± 0.03 eV

N/[CH:1]=[CH:2]\Cl.N[C:3]1=N[CH2:4]C1Cl>>N[C@H:1]([CH2:2]Cl)[C@@:3]1(N)N=[CH:4][C@@H]1Cl
broken C4–H5; formed C1–C3, C2–H5
activation energy 2.11 ± 0.03 eV   ΔE = -0.59 ± 0.03 eV


CC(/C=C(/Cc1ccccc1)[OH:2])=[O:1]>>C/C(=C/C(Cc1ccccc1)=[O:2])[OH:1]
broken O2–H3; formed O1–H3
activation energy 0.16 ± 0.02 eV   ΔE = -0.03 ± 0.02 eV


Nc1c[cH:4]c(CC(=O)/[CH:1]=[C:2](/O)C(F)F)c[cH:3]1>>NC1=C[C@@H:4]2C3=C[C@H:3]1[C@@:2](O)(C(F)F)[C@H:1]2C(=O)C3
formed C1–C4, C2–C3
activation energy 2.39 ± 0.05 eV   ΔE = 1.32 ± 0.05 eV


CSCC[CH:3]=[NH:4].C[C:1]1=C[CH2:2]C1S>>CSCC[C@@H:3]([C@@:1]1(C)C=[CH:2][C@@H]1S)[NH2:4]
broken C2–H5; formed C1–C3, H5–N4
activation energy 1.65 ± 0.04 eV   ΔE = -0.71 ± 0.04 eV

CSCC[CH:3]=[NH:4].C[C:1]1=C[CH2:2]C1S>>CSCC[CH2:3][NH:4][C@@:1]1(C)C=[CH:2][C@@H]1S
broken C2–H5; formed C1–N4, H5–C3
activation energy 2.02 ± 0.04 eV   ΔE = -0.44 ± 0.04 eV

CSCCC=[NH:3].C[C:1]1=[CH:2]CC1S>>CSCC/C=[N:3]\[C@@:1]1(C)[C@@H](S)C[CH2:2]1
broken N3–H4; formed C1–N3, C2–H4
activation energy 2.56 ± 0.09 eV   ΔE = -0.89 ± 0.04 eV


CC/[C:1](C)=N\[CH:2](Cl)[N:3]=[O:4]>>CC[C:1]1(C)N=[C:2](Cl)[NH:3][O:4]1
broken C2–H5; formed C1–O4, N3–H5
activation energy 1.92 ± 0.03 eV   ΔE = -1.15 ± 0.03 eV

CC/[C:1](C)=N\[CH:2](N=O)[Cl:3]>>CC[C:1](C)(/N=[CH:2]/N=O)[Cl:3]
broken C2–Cl3; formed C1–Cl3
activation energy 2.00 ± 0.09 eV   ΔE = -0.17 ± 0.03 eV

C/C(=N/[CH:2](N=O)[Cl:3])[CH2:1]C>>CC(/N=[CH:2]/N=O)=[CH:1]/C.[ClH:3]
broken C1–H4, C2–Cl3; formed Cl3–H4
activation energy 2.02 ± 0.09 eV   ΔE = 0.69 ± 0.09 eV

CC/C(C)=N\[CH:1](Cl)N=[O:2]>>CC/C(C)=N\[C:1](Cl)=N\[OH:2]
broken C1–H3; formed O2–H3
activation energy 2.78 ± 0.09 eV   ΔE = -0.89 ± 0.03 eV